Ring closure (ring of 3): 4 computed examples (gas phase, electronic energies; closed-shell steps only; machine-learned potential)

barrier, reaction energy in kcal/mol
ClCC1=C2NC2CN1>>ClCC12NCC3[C-]1[NH+]32  16.1 ± 0.6  13.9 ± 0.6
N/C=C/Br>>BrC1[CH-][NH2+]1  72.0 ± 0.3  62.8 ± 0.3
CCN(C)C#CN=S>>CCN(C)[C]C1=NS1  23.1 ± 0.6  14.4 ± 0.6
CN[SiH]1C=NC(OC)=C1F>>COC1=C(F)[SiH]2C([N-]1)[NH+]2C  40.0 ± 0.7  39.3 ± 0.7